Easiest reactions found, calculated (gas phase, electronic energies; products apart; ±0.7 kcal/mol)

# CNC1SCCC(S)=C1C
- CN/C=C(\C)C(=S)CCS: activation energy 43.1 kcal/mol, energy change +5.3 kcal/mol
- C/N=C/C(C)=C(/S)CCS: activation energy 47.2 kcal/mol, energy change +10.3 kcal/mol
- CN[C@H]1SCCC(=S)[C@@H]1C: activation energy 52.1 kcal/mol, energy change -1.1 kcal/mol
- C=C(S)/C(C)=C/NC.C=S: activation energy 52.9 kcal/mol, energy change +44.5 kcal/mol
- C=N.CC1=CSCCC1S: activation energy 54.7 kcal/mol, energy change +16.2 kcal/mol
- C=C/C(S)=C(/C)C(S)NC: activation energy 78.9 kcal/mol, energy change +21.9 kcal/mol
- CCSC(NC)C(C)=C=S: activation energy 85.3 kcal/mol, energy change +21.8 kcal/mol


# ClC1N=CCO1
- Cl.c1cocn1: activation energy 33.5 kcal/mol, energy change -1.9 kcal/mol
- ClC1COC=N1: activation energy 38.1 kcal/mol, energy change -5.5 kcal/mol
- Clc1ncco1.[H][H]: activation energy 61.1 kcal/mol, energy change +19.9 kcal/mol
- O=CC/N=C\Cl: activation energy 61.5 kcal/mol, energy change +5.0 kcal/mol
- O=CC/N=C/Cl: activation energy 63.6 kcal/mol, energy change +7.7 kcal/mol
- ClC1N[C]CO1: activation energy 76.7 kcal/mol, energy change +31.4 kcal/mol